Easiest reactions found, calculated (electronic energies, gas phase; reactants and products apart; closed-shell steps only; from a machine-learned potential)

product, barrier, reaction energy (kJ/mol)

**CC(C)C[C@H](C)[C@@H](C)S**
C=CC(C)CC(C)C.S	292 ± 3	88 ± 3  (loss of hydrogen sulfide)
CC=S.CCCC(C)C	320 ± 3	94 ± 3
C.CC(C)CC(C)C=S	368 ± 9	76 ± 3  (loss of methane)

**CC=C=C(C)Br.O=NCC1CS1**
C/C=C\[C@](C)(Br)O/N=C/[C@@H]1CS1	122 ± 4	-187 ± 4  (addition)

**B/C=C(\OCO)C(=N)N**
C=[O+][BH2-]CC(=O)C(=N)N	117 ± 3	-48 ± 3
B=CC(OCO)C(=N)N	183 ± 3	96 ± 3  ([1,3] hydrogen shift)
B/C=C(\O)C(=N)N.C=O	201 ± 3	43 ± 3  (loss of formaldehyde)

**CCN([S+]=O)/C(N)=C/[O-]**
CCN1SO[C@H]2O[C@]21N	121 ± 3	86 ± 3
CCN([C]N)SO.[C-]#[O+]	146 ± 3	83 ± 3  (loss of carbon monoxide)
CCN([S+]=O)C(=N)C[O-]	353 ± 9	206 ± 9  ([1,3] hydrogen shift)

**C[C@H]1N[C@@H](O)CO1**
CC(N)OCC=O	166 ± 2	30 ± 2
CC1N=CCO1.O	224 ± 2	33 ± 2  (loss of water)
C/C=N/C(O)CO	267 ± 2	24 ± 2
C/C=N\C(O)CO	284 ± 2	31 ± 2

**C=CN1SCNC1C**
C/C=N\CS/N=C\C	181 ± 2	25 ± 2
C=CN(S)C(C)N=C	189 ± 2	61 ± 2
C=CNCS/N=C/C	197 ± 3	24 ± 2
CC1NCCC=[N+]1[S-]	200 ± 9	-20 ± 2  ([1,4] shift of a group)
C/C=N\C(C)NC=S	203 ± 2	-70 ± 2
C=CNCSNC=C	216 ± 3	47 ± 2
C/C=N\CS/N=C/C	236 ± 2	20 ± 2

**F[C@H]1CCC[C@H](S)C1**
F.SC1C=CCCC1	266 ± 2	65 ± 2  (loss of hydrogen fluoride)
F.SC1CC=CCC1	267 ± 2	64 ± 2  (loss of hydrogen fluoride)
FC1CC=CCC1.S	308 ± 2	89 ± 2  (loss of hydrogen sulfide)
FC1C=CCCC1.S	310 ± 2	93 ± 2  (loss of hydrogen sulfide)
F.S[C@]12CCC[C@H]1C2	343 ± 2	118 ± 2  (loss of hydrogen fluoride)
CC(F)CCCC=S	345 ± 2	84 ± 2
F[C@H]1CCC[C@@H]1CS	397 ± 2	31 ± 2
C=C(S)CCCCF	421 ± 2	101 ± 2

**C#C/C(O)=C\O.NSCC=O**
NSC[C@H]1C=C=C(O)[C@H](O)O1	116 ± 3	-35 ± 3  ([4+2] cycloaddition)
NSC[C@H]1OC=C=C(O)[C@H]1O	138 ± 3	-36 ± 3  ([4+2] cycloaddition)
C=C=C(O)C(O)C(=O)CSN	170 ± 3	-123 ± 3  (addition)